Calculated reaction energies (gas phase, electronic energies; products apart, ions in contact; closed-shell steps only; ±1.8 kJ/mol)

reactant: N[NH:1][C@H:2]1C[C@H:3]1[NH2:4]
product: N[NH2+:1][CH-:2]C[CH:3]=[NH:4]
bonds: broken C2–C3, N4–H5; formed N1–H5
reaction energy: 178 kJ/mol

reactant: NN[C@H]1[CH2:1][C@H:2]1[NH2:3]
product: NNC([CH3:1])[CH:2]=[NH:3]
bonds: broken C1–C2, N3–H4; formed C1–H4
reaction energy: -54 kJ/mol

reactant: COCO[P+](O)(OC[C:2]#[N:3])[OH:1]
product: COCO[P+]1(O)OC[C:2](=[NH:3])[O:1]1
bonds: broken O1–H4; formed O1–C2, N3–H4
reaction energy: 9 kJ/mol

reactant: O[P+](O)(OCC#[N:2])[O:1][CH2:3][O:4][CH3:5]
product: OP(O)(OCC#[N+:2][CH3:5])=[O:1].[CH2:3]=[O:4]
bonds: broken O1–C3, O4–C5; formed N2–C5
reaction energy: 18 kJ/mol

reactant: CO/[C:1](C)=C(/C)[O:2][CH:3]1[CH2:4][CH2:5]1
product: CO[C:1](C)(C(C)=[O:2])[CH2:5][CH:3]=[CH2:4]
bonds: broken O2–C3, C4–C5; formed C1–C5
reaction energy: -129 kJ/mol

reactant: CO/[C:1](C)=C(/C)[O:2][CH:3]1C[CH2:4]1
product: C1[CH:3]=[CH:4]1.CO[CH:1](C)C(C)=[O:2]
bonds: broken O2–C3, C4–H5; formed C1–H5
reaction energy: 114 kJ/mol

reactant: C/C(OC1CC1)=[C:2](/[O:1]C)[CH3:3]
product: CC(OC1CC1)=[C:2]=[CH2:3].C[OH:1]
bonds: broken O1–C2, C3–H4; formed O1–H4
reaction energy: 117 kJ/mol

reactant: CO/C(C)=[C:1](/[CH3:2])[O:3]C1CC1
product: C1CC1[OH:3].COC(C)=[C:1]=[CH2:2]
bonds: broken C1–O3, C2–H4; formed O3–H4
reaction energy: 113 kJ/mol